Loss of acetaldehyde, calculated (electronic energies, gas phase; reactants and products apart; closed-shell steps only)

(barrier, reaction energy; kJ/mol)
C=COC(N)CC(=C)S | C=C(S)/C=C\N.CC=O | 170 ± 3 | 24 ± 3
CC/N=C(\F)OC(C)O | CC=O.CCNC(=O)F | 59 ± 3 | -21 ± 3
CC/N=C(\F)OC(C)O | CC/N=C(/O)F.CC=O | 188 ± 3 | 65 ± 3
CC(=O)N1CC(F)C=N1 | CC=O.FC1=CN=NC1 | 353 ± 3 | 189 ± 3
C=CO.CC(=O)OCS | C=S.CC(=O)O.CC=O | 103 ± 3 | 36 ± 3
CC(=O)Cc1ccc(N)o1 | C=C1C=CC(=N)O1.CC=O | 505 ± 9 | 105 ± 3
CC(=O)OCOC(=O)CON=O | CC=O.O=COC(=O)CON=O | 302 ± 4 | 109 ± 4
FC1CCON1 | CC=O.N=CF | 269 ± 2 | -78 ± 2
C[C@@H](O)NC(C)(C)[C@@H](C)F | CC(F)C(C)(C)N.CC=O | 192 ± 3 | 49 ± 3
COc1ccc(COC(C)=O)cc1 | CC=O.COc1ccc(C=O)cc1 | 306 ± 2 | 108 ± 2
C=COC(N)CC(=C)S | C=C(S)/C=C/N.CC=O | 168 ± 3 | 18 ± 3
CC[C@@H](CS)[C@H](C)O | CC=O.CCCCS | 367 ± 2 | 53 ± 2